Loss of propene, calculated barrier and reaction energy (gas phase, electronic energies; products apart; closed-shell steps only)

barrier, reaction energy in kJ/mol
- C=CC[C@H]1CC[C@@H]1Cl → C=CC.ClC1=CCC1: 264 ± 2, 117 ± 2
- CCCCNCC(C)N → C=CC.CNCC(C)N: 361 ± 3, 99 ± 3
- C=CC[C@H]1CC[C@@H]1O → C=CC.OC1=CCC1: 267 ± 1, 100 ± 1
- CC(=N)C(C#N)C(C)C → C=CC.CC(=N)C=C=N: 293 ± 3, 198 ± 3
- CC(C)OC(C)S → C=CC.CC(O)S: 287 ± 2, 78 ± 2
- C=CC[C@H]1CC[C@@H]1[SiH3] → C=CC.[SiH3]C1C=CC1: 251 ± 2, 114 ± 2
- C=CC[C@H](Cl)[C@@H](C)OC → C=CC.CO/C(C)=C/Cl: 259 ± 3, 90 ± 3
- CC(=N)C(C#N)C(C)C → C/C(N)=C\C#N.C=CC: 222 ± 3, 91 ± 3
- C=CC[C@H]1CC[C@@H]1[SiH3] → C=CC.[SiH3]C1=CCC1: 235 ± 2, 105 ± 2
- CNC(C)OC(C)C → C=CC.CNC(C)O: 296 ± 2, 76 ± 2
- C=CCC1CCC1 → C1=CCC1.C=CC: 254 ± 1, 116 ± 1